Lowest calculated barriers found (gas phase, electronic energies; reactants and products apart; machine-learned potential, ±0.8 kcal/mol)

Start: CBC.COCOCP(C)C

| product | barrier (kcal/mol) | reaction energy (kcal/mol) |
|---|---|---|
| COC(OCP(C)C)B(C)C.[H][H] | 34.3 | 7.2 |
| CBCCOC.CP(C)CO | 75.1 | -0.9 |